Loss of methane, calculated (electronic energies, gas phase; reactants and products apart; closed-shell steps only)

reaction energy, barrier in kcal/mol
CSC1=C(N)NCC1C | C.CC1CNC(=N)C1=S | 8.3 ± 0.6 | 59.6 ± 0.6
Br.CC(=O)OC(=O)Cc1ccc(F)cc1 | C.O=C(Br)Cc1ccc(F)cc1.O=C=O | -9.9 ± 1.1 | 67.7 ± 1.1
CC[Si](C)(O)/C=N/C | C.CC[Si](=O)/C=N/C | 41.3 ± 0.6 | 68.3 ± 0.6
CC1(C)N=CCNO1 | C.CC1=NC=CNO1 | 16.6 ± 0.6 | 79.8 ± 0.6
B[C@@](C)(C(C)=C=C)[C@H](C)N | BC(C)(C=N)C(C)=C=C.C | 13.9 ± 0.7 | 83.2 ± 2.1
C[C@@H](C(=O)O)[C@@](C)(N)O | C.CC(C(N)=O)C(=O)O | -4.2 ± 0.6 | 84.1 ± 0.6
C[C@@H]1CCN[C@@H]1[C@@H](C)N | C.C[C@@H]1CCN[C@@H]1C=N | 14.4 ± 0.6 | 84.9 ± 2.1
CC1(O)CCOS1 | C.O=C1CCOS1 | 3.5 ± 0.5 | 87.4 ± 0.6
CC(N)CC(=N)N=C=O | C.N=CCC(=N)N=C=O | 17.7 ± 0.6 | 88.8 ± 2.1
C[C@@](N)(O)[C@@H](Cl)NN | C.NNC(Cl)C(N)=O | 3.6 ± 0.6 | 89.1 ± 0.6
C=C(CCC)C(C)(C)O | C.C=C(CCC)C(C)=O | 4.6 ± 0.4 | 89.5 ± 0.4
C=C(C)/C(CN)=C(\C)Cl | C.C=C=C(CN)C(=C)Cl | 34.4 ± 0.6 | 92.4 ± 0.6
COC(C)(C)NO | C.CO/C(C)=N/O | 2.4 ± 0.5 | 95.0 ± 0.5
COC(N)(C(C)=O)C(C)C | C.C=CC(N)(OC)C(C)=O | 24.6 ± 0.7 | 99.8 ± 2.1
CC[Si](C)(O)/C=N/C | C.CC[Si](C)(O)C#N | -14.7 ± 0.6 | 117.4 ± 0.6